Calculated reaction energies (gas phase, no zero-point energy; reactants and products apart; ±0.7 kcal/mol)

**NC[C@H](O)S[C@H](F)C(N)=O**
* N.NC[C@@H]1OC(=O)[C@@H](F)S1, ΔE = 11.9 kcal/mol
* NC[C@@H]1O[C@](N)(O)[C@@H](F)S1, ΔE = 6.5 kcal/mol
* NC(=O)C(F)S.NCC=O, ΔE = 16.5 kcal/mol
* N=C(O)[C@@H](F)S[C@@H](O)CN, ΔE = 15.5 kcal/mol
* N/C=C/SC(F)C(N)=O.O, ΔE = 8.8 kcal/mol
* C=N.O.[CH]SC(F)C(N)=O, ΔE = 86.7 kcal/mol
* C=N.NC(=O)C(F)SCO, ΔE = 24.8 kcal/mol

**C=C(C)P1OS1.N=C=CC(=O)Cl**
* C=C(C)P=O.N=C1SC1C(=O)Cl, ΔE = -11.8 kcal/mol
* C=C(C)P(O)SCl.N#CC=C=O, ΔE = -30.5 kcal/mol
* C[C@H](C[C@H](C#N)C(=O)Cl)P1OS1, ΔE = -36.8 kcal/mol
* CC(CCl)(C(=N)C=C=O)P1OS1, ΔE = -17.1 kcal/mol
* CC(CN=C=CC(=O)Cl)P1OS1, ΔE = -15.4 kcal/mol

**C#CC1(C=C)OCN1C**
* C=C=C(C=C)OCN=C, ΔE = -15.7 kcal/mol
* C#C/C(=C/C)OCN=C, ΔE = -14.2 kcal/mol
* C#C/C(C=C)=N\C.C=O, ΔE = -4.2 kcal/mol
* C#CC(=O)C=C.C=NC, ΔE = -5.4 kcal/mol

**CCOC(C)(S)C1=C([SiH3])C1**
* CC(=S)C1=C([SiH3])C1.CCO, ΔE = 11.6 kcal/mol
* CCO/C(C)=C1C=C/1[SiH3].S, ΔE = 29.1 kcal/mol
* C=C.CC(O)(S)C1=C([SiH3])C1, ΔE = 18.8 kcal/mol